Computed reactions, easiest found (gas phase, no zero-point energy; relative to separate molecules; machine-learned potential)

reactant: C=C(C)C1CO1.C=CN(C)C
product: CC1=CCOC(N(C)C)CC1
reaction energy: -1.90 ± 0.03 eV
barrier: 1.55 ± 0.03 eV

reactant: C=C(C)C1CO1.C=CN(C)C
product: C/C(CC(C)N(C)C)=C1/CO1
reaction energy: -0.52 ± 0.03 eV
barrier: 1.95 ± 0.04 eV

reactant: C=C(C)C1CO1.C=CN(C)C
product: CN(C)[C@H]1CC[C@@]2(C)C[C@H]2O1
reaction energy: -1.68 ± 0.03 eV
barrier: 3.30 ± 0.11 eV